[R]NC(N)=S ([1,3] hydrogen shift): calculated barriers against R (gas phase, electronic energies; closed-shell steps only; lowest routes found; from a machine-learned potential)

R = bromo: NC(=S)NBr → N=C(S)NBr

barrier, reaction energy (kcal/mol)
R = chloromethyl, 37.4 ± 0.4, 10.4 ± 0.4
R = tert-butyl, 37.8 ± 0.6, 11.7 ± 0.6
R = methoxymethyl, 38.6 ± 0.5, 13.5 ± 0.5
R = vinyl, 38.8 ± 0.4, 12.8 ± 0.4
R = methyl, 38.9 ± 0.3, 13.0 ± 0.4
R = isopropyl, 38.9 ± 0.5, 13.2 ± 0.5
R = trimethylsilyl, 39.0 ± 0.6, 12.7 ± 0.6
R = ethyl, 39.0 ± 0.4, 13.2 ± 0.4
R = cyclobutyl, 39.1 ± 0.6, 13.1 ± 0.6
R = difluoromethyl, 39.1 ± 0.5, 12.1 ± 0.5
R = 4-cyanophenyl, 39.3 ± 0.8, 12.2 ± 0.8
R = 4-pyridyl, 39.3 ± 0.7, 12.3 ± 0.7
R = cyclopropyl, 39.5 ± 0.5, 15.1 ± 0.5
R = 4-methoxyphenyl, 39.5 ± 0.8, 14.8 ± 0.8
R = H, 39.5 ± 0.3, 12.9 ± 0.3
R = allyl, 39.7 ± 0.5, 13.4 ± 0.5
R = aminomethyl, 40.0 ± 0.4, 13.3 ± 0.4
R = 2-furyl, 40.1 ± 0.6, 13.8 ± 0.7
R = 4-(trifluoromethyl)phenyl, 40.1 ± 1.0, 12.4 ± 1.0
R = 2-thienyl, 40.1 ± 0.6, 14.4 ± 0.6
R = fluoromethyl, 40.2 ± 0.4, 13.6 ± 0.4
R = dimethylphosphino, 40.2 ± 0.5, 16.3 ± 0.5
R = 2-hydroxyethyl, 40.2 ± 0.5, 14.9 ± 0.5
R = propargyl, 40.2 ± 0.5, 12.9 ± 0.5
R = 2-oxopropyl, 40.4 ± 0.6, 16.6 ± 0.6
R = chloro, 40.6 ± 0.3, 14.4 ± 0.4
R = cyanomethyl, 40.6 ± 0.5, 12.4 ± 0.5
R = mercapto, 40.7 ± 0.3, 15.6 ± 0.4
R = acetamido, 40.7 ± 0.6, 12.9 ± 0.6
R = methylthio, 40.8 ± 0.4, 15.9 ± 0.4
R = 4-methylphenyl, 40.8 ± 0.8, 14.1 ± 0.8
R = dihydroxyboryl, 41.2 ± 0.5, 11.4 ± 0.5
R = silyl, 41.2 ± 0.3, 13.4 ± 0.4
R = 4-aminophenyl, 41.3 ± 0.8, 14.9 ± 0.8
R = oxiranyl, 41.3 ± 0.5, 14.9 ± 0.5
R = methoxy, 41.3 ± 0.4, 15.3 ± 0.4
R = bromo, 41.4 ± 0.3, 15.3 ± 0.4
R = hydroxy, 41.4 ± 0.3, 14.1 ± 0.4
R = amino, 41.6 ± 0.4, 14.0 ± 0.4
R = trifluoromethoxy, 41.7 ± 0.6, 15.0 ± 0.6
R = cyano, 42.0 ± 0.4, 15.5 ± 0.4
R = methoxycarbonyl, 42.1 ± 0.6, 17.4 ± 0.6
R = trifluoromethyl, 42.3 ± 0.6, 14.6 ± 0.6
R = fluoro, 42.3 ± 0.3, 15.8 ± 0.4
R = acetyl, 42.6 ± 0.5, 18.1 ± 0.5
R = hydroxymethyl, 42.7 ± 0.4, 12.7 ± 0.4
R = carboxymethyl, 42.8 ± 0.6, 13.5 ± 0.6
R = dimethylamino, 44.8 ± 0.5, 17.0 ± 0.5
R = methylsulfonyl, 44.8 ± 0.6, 16.6 ± 0.6
R = acetoxy, 45.0 ± 0.6, 13.4 ± 0.6
R = formyl, 48.8 ± 0.4, 17.8 ± 0.4
R = carbamoyl, 49.5 ± 0.5, 18.6 ± 0.5